Calculated reaction energies (gas phase, no zero-point energy; from a machine-learned potential, ±0.7 kcal/mol)

From C=CCCC([SiH2]C)C(=C)C
- C[SiH2]C1=C(C)CCCCC1: energy change -18.8 kcal/mol
- C[SiH2]C1=C(C)CC(C)CC1: energy change -25.1 kcal/mol
- C=C1CCCCCC1[SiH2]C: energy change -17.3 kcal/mol